Substituent effects on [R]CN=C with vinyl alcohol (addition), calculated (electronic energies, gas phase; relative to separate molecules; lowest routes found; machine-learned potential)

R = difluoromethyl: C=CO.C=NCC(F)F → C=COCNCC(F)F

barrier, kJ/mol
C=CO.C=NC → C=COCNC: 135 ± 2
C=CO.C=NCC1CO1 → C=COCNCC1CO1: 140 ± 3
C=CO.C=NCc1ccc(C)cc1 → C=COCNCc1ccc(C)cc1: 143 ± 4
C=CO.C=NCC(F)F → C=COCNCC(F)F: 154 ± 3
C=CO.C=NCCl → C=COCNCCl: 153 ± 2